Loss of acetaldehyde: 10 computed examples (electronic energies, gas phase; closed-shell steps only; from a machine-learned potential)

barrier in kJ/mol
CC(=O)/C(C)=N\O | CC#[N+][O-].CC=O | 282 ± 3
CC(O)OC(=O)F | CC=O.O=C(O)F | 82 ± 2
CC(O)C1(C)CCC1 | CC1CCC1.CC=O | 369 ± 1
C#COC(Cl)C(C)(C)OCC | C#COC(Cl)C(C)C.CC=O | 361 ± 9
C#CC(C)(CC)OCC | C=C=C(C)CC.CC=O | 193 ± 2
CC1OCC(=N)O1 | CC=O.O=C1CN1 | 277 ± 2
C#C/C(C=N)=N/OCC | C#CC(=N)C=N.CC=O | 259 ± 9
[BH3-][O+](C)CC=O | BOC.CC=O | 263 ± 2
CC(=O)C/C(CO)=N\O | C=C(CO)N=O.CC=O | 320 ± 3
CC(=O)C/C(C[SiH3])=N\O | C=C(C[SiH3])N=O.CC=O | 312 ± 3